Loss of acetylene: 6 computed examples (gas phase, electronic energies; closed-shell steps only; machine-learned potential, ±0.6 kcal/mol)

(barrier; kcal/mol)
C#CC1(O)CCCCS1 | C#C.O=C1CCCCS1 | 70.0
C=COC(=S)C1C/C1=C/C | C#C.C/C=C1/CC1C(=O)S | 60.5
C=CC(N=C)SC | C#C.C/N=C/SC | 68.9
C=CC[C@](C)(F)[C@H](C)CC | C#C.CCC(C)C(C)(C)F | 120.9
C=C/C(C#CN)=C\C | C#C.CC=C=C=CN | 78.8
C#CC(O)(C=C)C(C)C | C#C.C=CC(=O)C(C)C | 78.1